Isomers, calculated energies in kcal/mol (gas phase, no zero-point energy; best shapes found)

CCC(N=S)O/C=N/O  0.0
CCC1N=[S+]N([O-])CO1  6.2 ± 2.1
CCC1OC=NON1S  8.3 ± 2.1
CCC(N=S)OCN=O  21.4 ± 2.1

C[C@@]1(Cl)C[C@H](F)NS1  0.0
C[C@]1(Cl)SNC[C@H]1F  4.3 ± 0.6
C[C@](F)(Cl)[C@@H]1CNS1  19.2 ± 0.6
C[C-]1C(F)CN[S+]1Cl  26.1 ± 0.6

C=C1C=NOBCC1  0.0
CC1C=NOB=CC1  29.8 ± 0.6
C[C@]12C=NOB[C@@H]1C2  33.5 ± 0.6

C/C(C=O)=N/O  0.0
CC1=NOC1O  14.2 ± 0.4
C/C(=C\O)N=O  15.1 ± 0.4
CC(C=O)N=O  18.4 ± 0.4